Isomers by computed energy, kcal/mol (gas phase, electronic energies; best shapes found; ±0.6 kcal/mol)

isomer,energy
C#CC(=C=O)C=N,0.0
C=C=C1C=NC1=O,3.7
C#CC1=CNC1=O,6.5
C#CC12CN1C2=O,30.6

isomer,energy
CC(C(N)=O)C(=O)Cl,0.0
C/C(C(=O)Cl)=C(\N)O,4.8
C/C(C(=O)Cl)=C(/N)O,9.1
CC(C(=N)O)C(=O)Cl,12.9

isomer,energy
CN1CC(C)(C)C[SiH]1N,0.0
CC1(C)CNCN[SiH2]C1,27.4
C/N=C/C(C)(C)C[SiH2]N,31.5
C=NCC(C)(C)C[SiH2]N,35.2
CN1CC(C)(C)C[SiH2]N1,50.9
CN(CC(C)(C)C)N=[SiH2],90.7

isomer,energy
F[C@@H](S)[C@]1(F)N=CN[C@H]1S,0.0
N[C@@H](S)[C@@]1(F)N=CS[C@@H]1F,0.4
F[C@H]1S[C@@H]2N[C@@H](S)[C@@]1(F)N2,2.0
[NH3+][C@@H]([S-])[C@@]1(F)N=CS[C@@H]1F,16.6
NC(S)/C(=N/C=S)C(F)F,17.2
N[C@@H](S)[C@](F)(C=S)/N=C\F,20.4
[C-]#[N+][C@](F)([C@@H](N)S)[C@@H](F)S,27.7